Isomers by computed energy, kJ/mol (gas phase, electronic energies; best shapes found; from a machine-learned potential, ±2 kJ/mol)

| isomer | energy |
|---|---|
| OCC1CNOC=N1 | 0 |
| C=NOC/N=C/CO | 58 |
| C=NOCN/C=C/O | 82 |
| C=NC(CO)CN=O | 105 |
| C=NOCNC1CO1 | 120 |

| isomer | energy |
|---|---|
| COC[C@@H]1CS[C@@H](N)O1 | 0 |
| COCC(O)CSC=N | 28 |
| COCC(CS)OC=N | 38 |

| isomer | energy |
|---|---|
| C#CC(N)F | 0 |
| NC=C=CF | 14 |
| FC1[C-]=C[NH2+]1 | 250 |

| isomer | energy |
|---|---|
| C/C=C/C(S)=C\CC | 0 |
| C=C/C(S)=C\C(C)C | 9 |
| CC/C=C1\SC1CC | 22 |
| CC[C@@H]1C(S)=C[C@@H]1C | 37 |
| CC/C=C(/S)C1CC1 | 44 |